Easiest reactions found, calculated (gas phase, no zero-point energy; products apart; closed-shell steps only; ±0.03 eV)

product, barrier, reaction energy (eV)

CCO[C@@H](C)[C@@H](C)CN
C=C(C)C(C)OCC.N	3.26	+0.48  (loss of ammonia)
C=N.CCOC(C)CC	4.57	+0.92